Isomers by computed energy, kcal/mol (electronic energies, gas phase; best shapes found)

isomer,energy
CC#CC(C)(CC)B(C)Cl,0.0
CCB(C)C(C)=C=C(C)Cl,25.0 ± 0.7
CC#CC(C)(Cl)B(C)CC,28.4 ± 0.7

isomer,energy
C=C(N)C(O)C=C=O,0.0
C=C1OCC1(N)C=O,9.4 ± 0.6
C#COC/C(N)=C/O,37.7 ± 0.6

isomer,energy
CC#COBCC,0.0
CC1[C]OBCC1,17.6 ± 0.5
CC=C=[O+]/[BH-]=C/C,44.5 ± 2.1

isomer,energy
CC(=S)N(C)N,0.0
CS/C(C)=N/N,1.8 ± 0.4
CC(C)(S)N=N,8.4 ± 0.4
CC1(C)SN1N,19.4 ± 0.4
C=C(C)N(N)S,23.8 ± 0.4
CC(C)=S=NN,39.7 ± 0.4